Computed activation energies (electronic energies, gas phase; from a machine-learned potential)

Start: C[C@@]1(O)S[C@H]1CN
* C=C(O)C(S)CN, barrier 192 ± 2 kJ/mol
* CC(O)(C=S)CN, barrier 204 ± 2 kJ/mol
* CC(=[OH+])C([S-])CN, barrier 204 ± 9 kJ/mol
* CC(=O)SCCN, barrier 233 ± 9 kJ/mol
* CC1=C(CN)S1.O, barrier 323 ± 2 kJ/mol